Partners for N#C/C=C/C1CCC1: lowest calculated barriers found (gas phase, no zero-point energy; relative to separate molecules; closed-shell steps only; machine-learned potential, ±0.7 kcal/mol)

| partner | products | barrier (kcal/mol) | reaction energy (kcal/mol) |
|---|---|---|---|
| hydroxyborane | N#CC(BO)CC1CCC1 | 15.2 | -34.2 |
| hydrogen chloride | N=C(Cl)/C=C/C1CCC1 | 33.6 | -5.1 |
| hydrogen cyanide | N#CC(C=N)C=C1CCC1 | 36.6 | -4.7 |
| hydrazine | N=C=CC(NN)C1CCC1 | 41.5 | 8.5 |
| phosphine | N#CCC(P)C1CCC1 | 45.3 | -22.8 |
| silane | [SiH3]N=C=CCC1CCC1 | 48.9 | -16.8 |
| boron trifluoride | N#C/C=C/C(CCCF)B(F)F | 72.6 | 15.3 |
| imidazole | C(=CCC1CCC1)=Nc1ncc[nH]1 | 83.0 | 4.6 |